Lowest calculated barriers found (gas phase, electronic energies; products apart; closed-shell steps only)

{
 "reactant": "C=C(N)[SiH2]NC",
 "reactions_kcal_mol": [
  {
   "product": "CN[SiH2]C(C)=N",
   "reaction_energy": -0.2,
   "barrier": 65.6,
   "error": 0.4,
   "type": "[1,3] hydrogen shift"
  },
  {
   "product": "C=C=N.C[NH2+][SiH2-]",
   "reaction_energy": 70.0,
   "barrier": 68.8,
   "error": 0.5
  },
  {
   "product": "[CH-]=C([NH3+])[SiH2]NC",
   "reaction_energy": 64.7,
   "barrier": 71.6,
   "error": 0.4,
   "type": "[1,3] hydrogen shift"
  },
  {
   "product": "C=CN.CN=[SiH2]",
   "reaction_energy": 53.2,
   "barrier": 81.1,
   "error": 0.4
  },
  {
   "product": "C=C(N)[SiH3].C=N",
   "reaction_energy": 43.4,
   "barrier": 83.5,
   "error": 0.4
  }
 ]
}

{
 "reactant": "C=C1C(=N)CC[SiH]1CC",
 "reactions_kcal_mol": [
  {
   "product": "NC1=C2CCC[SiH]2CC1",
   "reaction_energy": -8.0,
   "barrier": 66.8,
   "error": 0.7
  },
  {
   "product": "C=C.C=C1[SiH2]CCC1=N",
   "reaction_energy": 34.4,
   "barrier": 82.1,
   "error": 0.6,
   "type": "loss of ethylene"
  },
  {
   "product": "C=C[SiH](CC)CCC#N",
   "reaction_energy": -0.2,
   "barrier": 93.3,
   "error": 0.7
  },
  {
   "product": "C=C(C#N)[SiH](CC)CC",
   "reaction_energy": -4.0,
   "barrier": 95.8,
   "error": 0.6
  }
 ]
}

{
 "reactant": "C[C@H]1BN(O)[C@H](O)C1=O",
 "reactions_kcal_mol": [
  {
   "product": "CC(BNO)C(=O)C=O",
   "reaction_energy": 8.1,
   "barrier": 63.9,
   "error": 0.7
  }
 ]
}

{
 "reactant": "O=C(O)CC1=CC1",
 "reactions_kcal_mol": [
  {
   "product": "C=C1CC1.O=C=O",
   "reaction_energy": -18.5,
   "barrier": 39.5,
   "error": 0.3,
   "type": "loss of carbon dioxide"
  },
  {
   "product": "OC(O)=CC1=CC1",
   "reaction_energy": 15.4,
   "barrier": 70.1,
   "error": 0.3,
   "type": "[1,3] hydrogen shift"
  },
  {
   "product": "C=C=CCC(=O)O",
   "reaction_energy": -19.6,
   "barrier": 72.0,
   "error": 0.3
  },
  {
   "product": "CC=C=CC(=O)O",
   "reaction_energy": -22.4,
   "barrier": 73.0,
   "error": 0.5
  },
  {
   "product": "O.O=C=CC1=CC1",
   "reaction_energy": 32.2,
   "barrier": 73.9,
   "error": 0.3,
   "type": "loss of water"
  },
  {
   "product": "CC1=CC1.O=C=O",
   "reaction_energy": -7.0,
   "barrier": 75.0,
   "error": 0.3,
   "type": "loss of carbon dioxide"
  },
  {
   "product": "C=C1C=C1.O=CO",
   "reaction_energy": 33.0,
   "barrier": 76.7,
   "error": 0.3,
   "type": "loss of formic acid"
  },
  {
   "product": "O[C@H]1C=C2C[C@H]2O1",
   "reaction_energy": 35.9,
   "barrier": 93.9,
   "error": 0.3
  }
 ]
}

{
 "reactant": "CC1=CNO[C@](C)(N)[C@H]1CF",
 "reactions_kcal_mol": [
  {
   "product": "C/C(C=N)=C\\CF.CC(N)=O",
   "reaction_energy": -26.2,
   "barrier": 28.4,
   "error": 0.8,
   "type": "retro-[4+2] cycloaddition"
  }
 ]
}

{
 "reactant": "CBC(C)(P)NC",
 "reactions_kcal_mol": [
  {
   "product": "C[NH2+]C1(C)P[BH-]1C",
   "reaction_energy": 10.3,
   "barrier": 36.7,
   "error": 0.5
  },
  {
   "product": "C=C(P)BC.CN",
   "reaction_energy": 18.4,
   "barrier": 70.7,
   "error": 0.5,
   "type": "loss of methylamine"
  }
 ]
}